Computed reactions, easiest found (gas phase, electronic energies; reactants and products apart; ±0.6 kcal/mol)

# COCCC(=O)F.NO
  COCCC(=O)NO.F   ΔE = -9 kcal/mol, activation energy 19 kcal/mol
  COCCC(=O)ON.F   ΔE = -8 kcal/mol, activation energy 29 kcal/mol
  COCCC(O)(F)ON   ΔE = -8 kcal/mol, activation energy 39 kcal/mol  (addition)
  CCOC.NOC(=O)F   ΔE = -1 kcal/mol, activation energy 83 kcal/mol